Lowest calculated barriers found (electronic energies, gas phase; products apart, ions in contact; machine-learned potential, ±0.6 kcal/mol)

From COC(Cl)C1CSC1
- COC=C1CSC1.Cl: barrier 43.3 kcal/mol; energy change 23.3 kcal/mol
- CO[C@H]1SC[C@@H]1CCl: barrier 58.2 kcal/mol; energy change 0.5 kcal/mol
- CO[C@H]1CSC[C@@H]1Cl: barrier 60.9 kcal/mol; energy change -12.2 kcal/mol
- CCl.O=CC1CSC1: barrier 75.0 kcal/mol; energy change 10.3 kcal/mol
- COC=C1C[SH+]C1.[Cl-]: barrier 76.6 kcal/mol; energy change 47.0 kcal/mol